Computed barriers and reaction energies (electronic energies, gas phase; products apart; closed-shell steps only; from a machine-learned potential)

C1CC(=[S:4])[CH:3]([O:2][CH3:1])[SiH2]1 → C1CC([SH:4])=[CH:3][SiH2]1.[CH2:1]=[O:2] (loss of formaldehyde): broken C1-H5, O2-C3; formed S4-H5; reaction energy 3.4 ± 0.6 kcal/mol; Ea = 40.7 ± 0.6 kcal/mol

COC1[SiH2]C[CH2:1]C1=[S:2] → COC1[SiH2]C[CH:1]=C1[SH:2] ([1,3] hydrogen shift): broken C1-H3; formed S2-H3; reaction energy -1.1 ± 0.6 kcal/mol; Ea = 58.0 ± 0.6 kcal/mol

C[O:1][CH:2]1C(=S)CC[SiH2:3]1 → C[OH:1].S=C1CC[SiH:3]=[CH:2]1 (loss of methanol): broken O1-C2, Si3-H4; formed O1-H4; reaction energy 21.2 ± 0.6 kcal/mol; Ea = 62.4 ± 0.6 kcal/mol

N[C@@](CO)(CS)[C@@H:2]([CH3:1])[Cl:3] → NC(CO)(CS)[CH:2]=[CH2:1].[ClH:3] (loss of hydrogen chloride): broken C1-H4, C2-Cl3; formed Cl3-H4; reaction energy 20.4 ± 0.6 kcal/mol; Ea = 52.3 ± 0.6 kcal/mol

C[C@@H](Cl)[C@@:1](CO)([NH2:2])[CH2:3]S → CC(Cl)/[C:1](CO)=[CH:3]\S.[NH3:2] (loss of ammonia): broken C1-N2, C3-H4; formed N2-H4; reaction energy 16.9 ± 0.6 kcal/mol; Ea = 64.7 ± 0.6 kcal/mol

C[C@@H](Cl)[C@:1](CS)([NH2:2])[CH2:3]O → CC(Cl)/[C:1](CS)=[CH:3]/O.[NH3:2] (loss of ammonia): broken C1-N2, C3-H4; formed N2-H4; reaction energy 11.1 ± 0.6 kcal/mol; Ea = 75.0 ± 0.7 kcal/mol

C[C@@H](Cl)[C@:1](N)(CO)[CH2:2][SH:3] → C[C@@H](Cl)[C@H:1](N)CO.[CH2:2]=[S:3] (fragmentation): broken C1-C2, S3-H4; formed C1-H4; reaction energy 28.0 ± 0.6 kcal/mol; Ea = 75.3 ± 0.7 kcal/mol

C[C@@H](Cl)[C@@:1](N)(CS)[CH2:2][OH:3] → C[C@@H](Cl)[C@@H:1](N)CS.[CH2:2]=[O:3] (loss of formaldehyde): broken C1-C2, O3-H4; formed C1-H4; reaction energy 19.7 ± 0.6 kcal/mol; Ea = 90.8 ± 0.6 kcal/mol

C#C[CH2:1][S:2][N:3](C)CNC → C#C[CH:1]=[S:2].CNC[NH:3]C (fragmentation): broken C1-H4, S2-N3; formed N3-H4; reaction energy 15.2 ± 0.6 kcal/mol; Ea = 45.5 ± 0.6 kcal/mol

C#CCS[N:1](C)[CH2:2][NH:3]C → C#CCS[NH:1]C.C[N:3]=[CH2:2] (fragmentation): broken N1-C2, N3-H4; formed N1-H4; reaction energy 17.2 ± 0.6 kcal/mol; Ea = 65.0 ± 0.6 kcal/mol

CN(C[NH:3]C)SC[C:2]#[CH:1] → CN1C[N:3](C)[CH:1]=[CH:2]CS1 (rearrangement): broken N3-H4; formed C1-N3, C2-H4; reaction energy -31.8 ± 0.6 kcal/mol; Ea = 76.6 ± 2.1 kcal/mol

C=C1C(=O)[CH2:1][C:2]1(O)N=[S:3] → C=C1C(=O)[CH2:1][S:3]N=[C:2]1O ([1,3] shift of a group): broken C1-C2; formed C1-S3; reaction energy -49.8 ± 2.1 kcal/mol; Ea = 29.8 ± 2.1 kcal/mol

C=C1C(=O)[CH2:1][C:2]1(O)N=S → C=C(C([O-])=[CH2:1])[C:2](O)=[N+]=S (ring opening): broken C1-C2; reaction energy 12.3 ± 2.1 kcal/mol; Ea = 33.9 ± 2.2 kcal/mol

C=[C:1]1C(=[O:2])C[C:3]1(O)N=[S:4] → C=[C:1]=C1C[C:3](O)=N[S:4][O:2]1 ([3,3] sigmatropic shift): broken C1-C3; formed O2-S4; reaction energy -7.9 ± 2.1 kcal/mol; Ea = 35.6 ± 2.1 kcal/mol

C=C1C(=O)[CH2:1][C:2]1(N=S)[OH:3] → C=C(C(=O)[CH3:1])[C:2](N=S)=[O:3] (rearrangement): broken C1-C2, O3-H4; formed C1-H4; reaction energy -15.4 ± 2.1 kcal/mol; Ea = 81.0 ± 2.1 kcal/mol

C=C(N)C(=[C:1]=S)[S:2][CH2:3][CH3:4] → C=C(N)C([CH:1]=S)=[S:2].[CH2:3]=[CH2:4] (loss of ethylene): broken S2-C3, C4-H5; formed C1-H5; reaction energy 24.4 ± 0.7 kcal/mol; Ea = 50.2 ± 0.7 kcal/mol

C=[C:1]([NH2:2])[C:3](=C=[S:4])SCC → C=[C:1]=[NH:2].CCS[C:3]#C[SH:4] (fragmentation): broken C1-C3, N2-H5; formed S4-H5; reaction energy 45.6 ± 0.6 kcal/mol; Ea = 58.3 ± 0.6 kcal/mol

C[CH2:4][S:3]C(C(N)=[CH2:1])=[C:2]=S → C[CH2:4][CH2:1]/C(N)=C1/[C:2](=S)[S:3]1 (rearrangement): broken S3-C4; formed C1-C4, C2-S3; reaction energy 0.2 ± 0.6 kcal/mol; Ea = 61.3 ± 2.1 kcal/mol

NC(C(SC[CH3:3])=[C:2]=S)=[CH2:1] → N/C(=C1\SC[CH2:3][C:2]1=S)[CH3:1] (rearrangement): broken C3-H4; formed C1-H4, C2-C3; reaction energy -31.0 ± 0.6 kcal/mol; Ea = 70.2 ± 0.7 kcal/mol

CC[Si@H]1NC[C@@H:2]([O:3][CH3:4])C1=[CH2:1] → CC[SiH]1NC[CH:2]=C1[CH3:1].[O:3]=[CH2:4] (loss of formaldehyde): broken C2-O3, C4-H5; formed C1-H5; reaction energy 5.3 ± 0.7 kcal/mol; Ea = 44.2 ± 0.7 kcal/mol

C=[C:1]1[C@H](OC)CN[Si@@H:2]1CC → C=[CH:1]C(C/[NH+]=[Si-:2]/CC)OC (rearrangement): broken C1-Si2, Si2-H3; formed C1-H3; reaction energy 28.0 ± 0.7 kcal/mol; Ea = 74.2 ± 2.1 kcal/mol

CC[Si@@H]1C(=[CH2:1])[C@H:2](OC)[CH2:3][NH:4]1 → CC[SiH](/C([CH3:1])=[CH:2]/OC)[N:4]=[CH2:3] (rearrangement): broken C2-C3, N4-H5; formed C1-H5; reaction energy 11.6 ± 0.7 kcal/mol; Ea = 76.4 ± 0.8 kcal/mol

C=C1[C@H](OC)[CH2:1][NH:2][Si@@H:3]1CC → C=C(C(OC)[CH:1]=[NH:2])[SiH2:3]CC (rearrangement): broken C1-H4, N2-Si3; formed Si3-H4; reaction energy 31.1 ± 0.7 kcal/mol; Ea = 85.4 ± 0.7 kcal/mol

C=C1[C@H](OC)C[NH:1][Si@@H:2]1[CH2:3]C → C=C1C(OC)C[N:1]=[SiH:2]1.C[CH3:3] (loss of ethane): broken N1-H4, Si2-C3; formed C3-H4; reaction energy 56.2 ± 0.7 kcal/mol; Ea = 88.7 ± 0.7 kcal/mol

COC1=C(C)[CH2:1][O:2][CH2:3][O:4]1 → COC(C(C)=[CH2:1])=[O:4].[O:2]=[CH2:3] (retro-[4+2] cycloaddition): broken C1-O2, C3-O4; reaction energy -1.6 ± 0.4 kcal/mol; Ea = 27.4 ± 0.4 kcal/mol

C[C:3]1=C([O:2][CH3:1])OCOC1 → C[C:3]1([CH3:1])COCOC1=[O:2] ([1,3] shift of a group): broken C1-O2; formed C1-C3; reaction energy -31.2 ± 0.4 kcal/mol; Ea = 71.4 ± 0.4 kcal/mol

C[CH:1]([CH3:2])[O:3][C:4]1(C)C[CH2:5]1 → C[C:4](C[CH3:5])=[O:3].C[CH:1]=[CH2:2] (loss of propene): broken C1-O3, C2-H6, C4-C5; formed C5-H6; reaction energy -5.3 ± 0.3 kcal/mol; Ea = 60.7 ± 0.4 kcal/mol

CC1([O:3][CH:1](C)[CH3:2])CC1 → CC1([OH:3])CC1.C[CH:1]=[CH2:2] (loss of propene): broken C1-O3, C2-H4; formed O3-H4; reaction energy 17.8 ± 0.3 kcal/mol; Ea = 68.1 ± 0.3 kcal/mol

CC(C)O[C:1]1(C)[CH2:2][CH2:3]1 → CC(C)O/[C:1](C)=[CH:3]/[CH3:2] (rearrangement): broken C1-C2, C3-H4; formed C2-H4; reaction energy -11.3 ± 0.3 kcal/mol; Ea = 70.6 ± 0.3 kcal/mol

CC(C)[O:1][C:2]1(C)C[CH2:3]1 → CC(C)[OH:1].C[C:2]1=[CH:3]C1 (fragmentation): broken O1-C2, C3-H4; formed O1-H4; reaction energy 39.5 ± 0.3 kcal/mol; Ea = 80.1 ± 0.3 kcal/mol